Easiest reactions found, calculated (electronic energies, gas phase; products apart; closed-shell steps only)

reaction, barrier, reaction energy (kcal/mol)
C#C[C@@H](N=O)[C@]1(O)N[C@@H](C)O1>>C#CC(N=O)C(=O)O.CC=N  43.3 ± 0.8  -3.8 ± 0.8
C#C[C@@H](N=O)[C@]1(O)N[C@@H](C)O1>>C#CC(N=O)C(=N)O.CC=O  43.7 ± 0.8  1.2 ± 0.8
C#C[C@@H](N=O)[C@]1(O)N[C@@H](C)O1>>C#C[C@@H](N=O)C(=O)N[C@@H](C)O  44.8 ± 0.8  -26.6 ± 0.8
COC1CCC(=O)C(=O)C1=O>>O=C1CCC2OCOC2=C1O  60.1 ± 2.0  -17.9 ± 0.5
COC1CCC(=O)C(=O)C1=O>>COC(CC=C=O)C(O)=C=O  65.3 ± 0.5  33.4 ± 0.4
COC1CCC(=O)C(=O)C1=O>>COC1CC=C(O)C(=O)C1=O  69.8 ± 0.4  -4.2 ± 0.4
COC1CCC(=O)C(=O)C1=O>>COC1CCC(=O)C1=O.[C-]#[O+]  74.4 ± 2.1  -0.4 ± 0.4
COC1CCC(=O)C(=O)C1=O>>COC(=C=O)CCC(O)=C=O  74.9 ± 0.4  44.3 ± 0.5
COC1CCC(=O)C(=O)C1=O>>C=CC(OC)C(=O)C(O)=C=O  76.5 ± 0.4  22.2 ± 0.4
COC1CCC(=O)C(=O)C1=O>>C=CC(OC)C(=O)C(=O)C=O  77.2 ± 0.4  23.7 ± 0.5
C[C@@]1(NCCl)CCN[C@@H]1O>>C=N[C@]1(C)CCN[C@@H]1O.Cl  27.1 ± 0.7  18.2 ± 0.7
C[C@@]1(NCCl)CCN[C@@H]1O>>CC(C=O)(CCN)NCCl  38.4 ± 0.7  8.7 ± 0.7
C[C@@]1(NCCl)CCN[C@@H]1O>>CC(CC/N=C\O)NCCl  106.0 ± 0.7  8.9 ± 0.7
C#COCC(P)S>>C=C(P)S.C=C=O  32.5 ± 0.5  -20.3 ± 0.5
C#COCC(P)S>>PC1CO[C]CS1  39.5 ± 2.1  5.2 ± 0.5
C#COCC(P)S>>C=C1OCC(P)S1  51.8 ± 2.1  -44.2 ± 0.5